[1,4] hydrogen shift: 6 computed examples (electronic energies, gas phase; closed-shell steps only; ±3 kJ/mol)

barrier, reaction energy in kJ/mol
C=NCCC/C(C)=N/S | C=NCCCC(=C)N=[SH2] | 248 | 221
CC1=C(O)CCCN1O | CC1=[N+]([O-])CCCC1O | 294 | -15
NSC1CN=NS1 | NSC1C=NN=[SH]1 | 235 | 185
C/C=C(NC)/C(C)=C/C | C=[NH+][C-](CC)/C(C)=C/C | 220 | 101
C=C(ON)/C(C)=C/N | C/C(C=[NH2+])=C(\C)O[NH-] | 173 | 102
CCN1[SiH2]NN=C(F)C1=O | CC[N+]1=C(O)C(F)=NN[SiH-]1 | 377 | 181